[1,3] hydrogen shift: 15 computed examples (gas phase, electronic energies; closed-shell steps only; from a machine-learned potential)

(reaction energy, barrier; eV)
CC[C@@H]1[C@@]23C(=O)CC[C@]12C3=O | CC[C@@H]1[C@]23C(=O)[C@@]12CC=C3O | 0.43 ± 0.02 | 3.21 ± 0.02
C=CCCN(N)CS | C=CCCN([NH3+])[CH-]S | 2.73 ± 0.02 | 2.81 ± 0.02
C=C(F)/C(O)=C\OC | C=C(F)C(=O)COC | -0.37 ± 0.02 | 2.59 ± 0.02
C=CN(C)CS(C)=O | C=CN(C)C[S+]([CH2-])O | 1.18 ± 0.03 | 2.17 ± 0.03
CC(SN)/C(Cl)=N/O | C/C(SN)=C(\Cl)NO | 0.59 ± 0.02 | 2.92 ± 0.02
CN(C)/C=C/S(C)=O | CN(C)/C=[C-]/[S+](C)O | 1.71 ± 0.03 | 2.22 ± 0.03
CN(/C=C/N)CO | CN(/[C-]=C/[NH3+])CO | 2.46 ± 0.02 | 2.71 ± 0.02
Cc1c[nH]c(O)c1 | CC1=CNC(=O)C1 | -0.38 ± 0.02 | 2.72 ± 0.02
CN(C)/C=C/N | CN(C)CC=N | -0.04 ± 0.02 | 2.84 ± 0.02
C[C@@H]1C[C@](N)(Cl)C=NN1 | C[C@@H]1C[C@]([NH3+])(Cl)[C-]=NN1 | 3.41 ± 0.03 | 3.46 ± 0.03
C/C=C/N(C)Cc1ccc(N)cc1 | C/C=C/N(C)CC1=CCC(=N)C=C1 | 1.17 ± 0.04 | 3.64 ± 0.04
CN(C)/C=C/c1cccs1 | C[NH+](C)/C=[C-]/c1cccs1 | 2.52 ± 0.03 | 2.88 ± 0.03
CCOC1(C)OCN=C1NC | CCOC1(C)OCN/C1=N/C | 0.50 ± 0.03 | 2.65 ± 0.03
C=CC/C=C/N(C)COC(F)(F)F | C=C/C=C/CN(C)COC(F)(F)F | 0.12 ± 0.04 | 3.27 ± 0.04
C=C(C)/C=C/N(C)CC(N)=O | C=C(C)/C=C/N(C)CC(=N)O | 0.52 ± 0.03 | 2.17 ± 0.03